Loss of water, calculated barrier and reaction energy (gas phase, no zero-point energy; products apart; closed-shell steps only)

(barrier, reaction energy; kcal/mol)
CCC(O)(/N=C(\O)S)N(C)C → CC/C(=N\C(=O)S)N(C)C.O: 14.5 ± 0.8, -2.4 ± 0.8
CC/C(=C(\O)OC)C(O)O → CC/C(C=O)=C(\O)OC.O: 41.7 ± 0.4, 1.7 ± 0.4
CC(O)C(O)(O)NCl → CC(O)C(=O)NCl.O: 42.8 ± 0.6, 3.1 ± 0.6
CC1=NCCCC(O)(S)O1 → CC1=NCCCC(=S)O1.O: 43.7 ± 0.7, 11.6 ± 0.7
CCC(O)(/N=C(\O)S)N(C)C → CCC(O)(N=C=S)N(C)C.O: 48.0 ± 0.8, 8.1 ± 0.8
CC[C@H](C)[C@H](O)NC → CCC(C)/C=N/C.O: 52.5 ± 0.6, 8.6 ± 0.6
C=C[C@]1(N(C)O)C=CS[C@H]1O → C=C[C@]1(N=C)C=CS[C@H]1O.O: 59.1 ± 0.8, -21.2 ± 0.8
C[C@]1(Br)C(N)=N[C@]1(N)O → CC1(Br)C(=N)N=C1N.O: 59.2 ± 0.7, 15.4 ± 0.6
CC(N(C)C)N(C)O → C=NC(C)N(C)C.O: 61.7 ± 0.6, -21.0 ± 0.6
CC(C)(C)[SiH2]CO → C=[SiH]C(C)(C)C.O: 68.9 ± 0.5, 24.0 ± 0.5
C=C(CBr)C(O)CC(C)C → C=C(/C=C/C(C)C)CBr.O: 69.5 ± 0.7, 7.8 ± 0.7
COC(=N)C(C)C(C)(C)O → C=C(C)C(C)C(=N)OC.O: 69.6 ± 0.7, 15.9 ± 0.7
C=C(C=C=O)CC(O)O → C=C(C=C=O)/C=C/O.O: 71.1 ± 0.4, 16.8 ± 0.4
CC(CCO)OS(C)(=O)=O → C=CC(C)OS(C)(=O)=O.O: 71.8 ± 0.7, 15.3 ± 0.7
COC[C@H](CS)[C@H](C)O → C=CC(CS)COC.O: 72.4 ± 0.6, 15.8 ± 0.6
COC[C@H](CS)[C@H](C)O → C/C=C(/CS)COC.O: 72.4 ± 0.6, 14.2 ± 0.6
CC(O)(S)C/C(P)=C(\F)Br → C=C(S)C/C(P)=C(\F)Br.O: 73.8 ± 0.7, 15.4 ± 0.7
C=C/N=C(/C)C(C)O → C=C=N/C(C)=C/C.O: 75.7 ± 0.6, 16.3 ± 0.6
C=NC(N)CCC(=C)O → C=C=CCC(N)N=C.O: 85.9 ± 0.7, 30.1 ± 0.6
CC(N(C)C)N(C)O → CN(C)C1CN1C.O: 86.3 ± 2.1, -5.3 ± 0.6